[R]C=N with hydrogen fluoride (addition): calculated barriers against R (gas phase, electronic energies; relative to separate molecules; lowest routes found; from a machine-learned potential, ±1.8 kJ/mol)

R = bromo: F.N=CBr → NC(F)Br

| R | barrier (kJ/mol) | reaction energy (kJ/mol) |
|---|---|---|
| acetamido | 104 | -38 |
| 2-oxopropyl | 108 | -73 |
| dimethylphosphino | 114 | -64 |
| methyl | 116 | -71 |
| cyclopropyl | 117 | -64 |
| isopropenyl | 121 | -49 |
| tert-butyl | 121 | -69 |
| dihydroxyboryl | 130 | -52 |
| carbamoyl | 136 | -52 |
| acetyl | 136 | -59 |
| difluoromethyl | 141 | -72 |
| fluoro | 144 | -67 |
| chloro | 148 | -49 |
| bromo | 152 | -48 |